Computed reactant, transition state and product (gas phase, no zero-point energy; ±0.6 kcal/mol)

CN(O)COC([SiH3])Br → CN(O)COC[SiH2]Br

18
reactant, positions in Å
C 0.550 -2.363 0.109
N -0.064 -1.755 -1.063
O 0.994 -1.453 -1.982
C -0.752 -0.544 -0.775
O 0.073 0.381 -0.052
C -0.599 1.484 0.408
Si 0.507 2.515 1.538
Br -1.127 2.726 -1.087
H 0.951 -3.332 -0.172
H 1.345 -1.743 0.524
H -0.228 -2.507 0.858
H 0.761 -1.979 -2.751
H -1.623 -0.789 -0.160
H -1.066 -0.078 -1.707
H -1.573 1.228 0.833
H 0.950 1.665 2.661
H -0.292 3.642 2.045
H 1.663 2.983 0.760

18
transition state, 35 kcal/mol above the reactant
C 0.765 -2.178 0.375
N -0.001 -1.937 -0.841
O 0.917 -1.771 -1.920
C -0.833 -0.810 -0.796
O -0.081 0.427 -0.450
C -0.617 1.277 0.334
Si 0.245 2.760 1.031
Br -0.659 3.890 -0.970
H 1.281 -3.128 0.274
H 1.492 -1.386 0.562
H 0.068 -2.243 1.209
H 0.742 -2.532 -2.479
H -1.594 -0.941 -0.027
H -1.256 -0.611 -1.775
H -1.611 1.014 0.719
H 0.483 1.598 2.100
H -0.520 3.624 1.937
H 1.648 3.030 0.704

18
product, -30 kcal/mol relative to the reactant
C 0.850 -1.857 0.555
N 0.134 -1.878 -0.711
O 1.129 -1.714 -1.735
C -0.803 -0.795 -0.853
O -0.271 0.497 -0.621
C -0.649 1.091 0.609
Si 0.128 2.793 0.679
Br -0.738 4.065 -0.903
H 1.503 -2.724 0.601
H 1.449 -0.950 0.669
H 0.120 -1.923 1.360
H 1.048 -2.528 -2.237
H -1.625 -0.991 -0.160
H -1.163 -0.816 -1.878
H -1.739 1.176 0.691
H -0.302 0.505 1.470
H -0.181 3.408 1.981
H 1.580 2.716 0.471

Changing bonds at start, saddle and product (Å; atoms numbered as listed): C6–Br8 2.01, 2.92, 3.34; Si7–H16 1.48, 1.60, 2.46; C6–H16 2.74, 2.11, 1.10; Si7–Br8 3.10, 2.47, 2.21


CNOC(=S)C(=O)Cl → CN1OC(=S)C1=O.Cl (loss of hydrogen chloride)

12
reactant, positions in Å
C 0.441 -1.723 -0.078
N 0.793 -0.374 0.344
O 0.737 0.467 -0.841
C -0.248 1.367 -0.737
S -0.554 2.477 -1.857
C -1.105 1.229 0.501
O -2.065 0.539 0.581
Cl -0.595 2.316 1.790
H 0.633 -2.377 0.771
H 1.018 -2.059 -0.941
H -0.620 -1.751 -0.307
H 1.782 -0.331 0.566

12
transition state, 24 kcal/mol above the reactant
C 0.390 -1.650 0.014
N 0.396 -0.202 0.145
O 0.666 0.490 -1.093
C -0.429 1.350 -0.983
S -0.868 2.542 -1.923
C -0.949 0.602 0.218
O -1.938 0.340 0.781
Cl 0.823 1.945 1.725
H 0.079 -2.046 0.978
H 1.393 -1.987 -0.224
H -0.312 -1.944 -0.760
H 0.969 0.344 0.912

12
product, 7 kcal/mol relative to the reactant
C 0.390 -1.393 0.088
N 0.066 0.026 0.141
O 0.430 0.712 -1.139
C -0.840 1.195 -1.302
S -1.432 2.164 -2.414
C -1.297 0.417 -0.079
O -2.292 0.145 0.499
Cl 2.426 0.952 2.215
H -0.105 -1.847 0.944
H 1.464 -1.512 0.189
H 0.036 -1.850 -0.836
H 1.377 0.774 1.488

Bond lengths, start to saddle to product (Å; atoms in order): N2–H12 1.01, 1.10, 2.02; C6–Cl8 1.76, 2.68, 4.40; N2–C6 2.49, 1.57, 1.43; Cl8–H12 3.76, 1.80, 1.29